Calculated reactions (electronic energies, gas phase; products apart; closed-shell steps only)

reactant: CP([CH3:1])[CH3:2]
product: CP(=[CH2:1])=[CH2:2].[H:3][H:4]
bonds: broken C1–H3, C2–H4; formed H3–H4
barrier: 386 ± 1 kJ/mol
reaction energy: 298 ± 1 kJ/mol

reactant: C[P:1]([CH3:2])[CH3:3]
product: C[PH:1][CH2:2][CH3:3]
bonds: broken P1–C3, C2–H4; formed P1–H4, C2–C3
barrier: 452 ± 8 kJ/mol
reaction energy: 31 ± 1 kJ/mol

reactant: COC([O:3][NH:2]C(C)=[CH2:1])=[O:4]
product: COC(=[O:3])[O:4][CH2:1]C(C)=[NH:2]
bonds: broken N2–O3; formed C1–O4
barrier: 120 ± 3 kJ/mol
reaction energy: -160 ± 3 kJ/mol

reactant: COC([O:3][NH:2]C(C)=[CH2:1])=[O:4]
product: CC1=[N:2][CH2:1]1.COC(=[O:3])[OH:4]
bonds: broken N2–O3, N2–H5; formed C1–N2, O4–H5
barrier: 167 ± 3 kJ/mol
reaction energy: -12 ± 3 kJ/mol

reactant: CC(=[CH2:1])[NH:2][O:3][C:4](=O)[O:5]C
product: CC([CH2:1][O:5]C)=[NH:2].O=[C:4]=[O:3]
bonds: broken N2–O3, C4–O5; formed C1–O5
barrier: 171 ± 3 kJ/mol
reaction energy: -166 ± 3 kJ/mol

reactant: COC(=O)O[NH:2]C(C)=[CH2:1]
product: COC(=O)O[N:2]=C(C)[CH3:1]
bonds: broken N2–H3; formed C1–H3
barrier: 232 ± 3 kJ/mol
reaction energy: -49 ± 3 kJ/mol

reactant: C[C:1](SC[NH2+][BH2-]/[C:3](N)=N\[OH:4])=[O:2]
product: C[C@@H:1]1SC[NH2+][BH2-][C@@:3](N)(N=[O:4])[O:2]1
bonds: broken O4–H5; formed C1–H5, O2–C3
barrier: 244 ± 4 kJ/mol
reaction energy: 136 ± 3 kJ/mol

reactant: CC(=O)SC[NH2+:1][BH2-:2]/[C:3](N)=N\O
product: CC(=O)SC[NH:1][BH2:2].N/[CH:3]=N/O
bonds: broken N1–H4, B2–C3; formed H4–C3
barrier: 261 ± 3 kJ/mol
reaction energy: 37 ± 3 kJ/mol

reactant: C[C:3]1([OH:4])C=NC(=[CH2:1])[CH2:2]1
product: C[C:3](/C=N\C([CH3:1])=[CH2:2])=[O:4]
bonds: broken C2–C3, O4–H5; formed C1–H5
barrier: 231 ± 2 kJ/mol
reaction energy: 44 ± 2 kJ/mol

reactant: C=C1CC(C)([OH:1])[CH:2]=[N:3]1
product: C=C1C[C@]2(C)[O:1][C@@H:2]2[NH:3]1
bonds: broken O1–H4; formed O1–C2, N3–H4
barrier: 292 ± 2 kJ/mol
reaction energy: 44 ± 2 kJ/mol

reactant: OC1([CH3:2])CC(=[CH2:1])N=[CH:3]1
product: O[C@@]12CC([CH3:1])=N[C@@H:3]1[CH2:2]2
bonds: broken C2–H4; formed C1–H4, C2–C3
barrier: 307 ± 2 kJ/mol
reaction energy: 36 ± 2 kJ/mol

reactant: C=C1C[C:1]([CH3:2])([OH:3])C=N1
product: C=C1C[C:1](=[O:3])C=N1.[CH4:2]
bonds: broken C1–C2, O3–H4; formed C2–H4
barrier: 371 ± 2 kJ/mol
reaction energy: 34 ± 2 kJ/mol